Calculated reactions, lowest barriers found (gas phase, no zero-point energy; reactants and products apart; closed-shell steps only)

Reactions of CC[C@H]1CO[C@]1(CC)CF
  C=O.CC/C=C(\CC)CF   activation energy 63 ± 1 kcal/mol; energy change 14 ± 1 kcal/mol
  C=CCC.CCC(=O)CF   activation energy 65 ± 1 kcal/mol; energy change 4 ± 1 kcal/mol
  CCC1=C(CC)OC1.CF   activation energy 90 ± 1 kcal/mol; energy change 28 ± 1 kcal/mol

* * *

Reactions of CC(F)(F)C1(Cl)CO1
  CC(F)(F)C(=O)CCl   activation energy 48 ± 1 kcal/mol; energy change -20 ± 1 kcal/mol
  CC(F)(F)C(Cl)C=O   activation energy 61 ± 2 kcal/mol; energy change -19 ± 1 kcal/mol
  C=C(F)C1(Cl)CO1.F   activation energy 70 ± 1 kcal/mol; energy change 24 ± 1 kcal/mol
  OCC1(Cl)CC1(F)F   activation energy 83 ± 2 kcal/mol; energy change 8 ± 1 kcal/mol

* * *

Reactions of CCOC(=S)/N=C\Cl
  CCOC1=NC(Cl)S1   activation energy 33 ± 1 kcal/mol; energy change 6 ± 1 kcal/mol
  C=C.O=C(S)/N=C\Cl   activation energy 45 ± 1 kcal/mol; energy change 16 ± 1 kcal/mol
  CCOC(Cl)N=C=S   activation energy 49 ± 1 kcal/mol; energy change -3 ± 1 kcal/mol
  CCSC(=O)/N=C\Cl   activation energy 49 ± 1 kcal/mol; energy change -13 ± 1 kcal/mol
  Cl.[C-]#[N+]C(=S)OCC   activation energy 50 ± 1 kcal/mol; energy change 25 ± 1 kcal/mol
  CC=O.S=C=NCCl   activation energy 52 ± 1 kcal/mol; energy change 6 ± 1 kcal/mol
  C=C.OC(=S)/N=C\Cl   activation energy 66 ± 1 kcal/mol; energy change 19 ± 1 kcal/mol

* * *

Reactions of CC(=O)[C@H](N=N)[C@](C)(Cl)Br
  C=C(Cl)Br.CC(=O)/C=N/N   activation energy 53 ± 1 kcal/mol; energy change 18 ± 1 kcal/mol

* * *

Reactions of CC1=NCC=C1
  CC1=CCC=N1   activation energy 30 ± 1 kcal/mol; energy change 3 ± 1 kcal/mol
  Cc1ccc[nH]1   activation energy 36 ± 1 kcal/mol; energy change -12 ± 1 kcal/mol
  C=C1C=CCN1   activation energy 74 ± 1 kcal/mol; energy change 9 ± 1 kcal/mol
  C=C=NCC=C   activation energy 112 ± 1 kcal/mol; energy change 37 ± 1 kcal/mol

* * *

Reactions of CSC1=C([C]N)C1
  C=C([C]N)[C]SC   activation energy 24 ± 1 kcal/mol; energy change 14 ± 1 kcal/mol
  CSC1CC1=C=N   activation energy 44 ± 1 kcal/mol; energy change -33 ± 1 kcal/mol

* * *

Reactions of C[C@H]1O[C@@]12O[C@H]2N(C)Cl
  C[C@H]1O[C@H](N(C)Cl)C1=O   activation energy 18 ± 1 kcal/mol; energy change -30 ± 1 kcal/mol
  C[C@H]1O[C@]1(C=O)N(C)Cl   activation energy 46 ± 1 kcal/mol; energy change -20 ± 1 kcal/mol
  C=C[C@@]1(O)O[C@H]1N(C)Cl   activation energy 52 ± 1 kcal/mol; energy change -16 ± 1 kcal/mol
  C=N[C@@H]1O[C@@]12O[C@@H]2C.Cl   activation energy 55 ± 2 kcal/mol; energy change -10 ± 1 kcal/mol

* * *

Reactions of CCCCC1(Cl)CC1
  C=C(CCl)CCCC   activation energy 58 ± 2 kcal/mol; energy change -6 ± 1 kcal/mol
  C/C=C(/Cl)CCCC   activation energy 68 ± 1 kcal/mol; energy change -8 ± 1 kcal/mol
  C=CC(Cl)CCCC   activation energy 69 ± 1 kcal/mol; energy change -6 ± 1 kcal/mol
  CCC/C=C(\Cl)CC   activation energy 73 ± 2 kcal/mol; energy change -9 ± 1 kcal/mol
  C=C(Cl)CCCCC   activation energy 92 ± 2 kcal/mol; energy change -7 ± 1 kcal/mol
  CCCC[C@H]1C[C@H]1Cl   activation energy 93 ± 1 kcal/mol; energy change 2 ± 1 kcal/mol

* * *

Reactions of ClCC1=CCN1.NN(O)/C=C/O
  NN(O)[C@H](C=O)[C@@]1(CCl)CCN1   activation energy 20 ± 1 kcal/mol; energy change -36 ± 1 kcal/mol

* * *

Reactions of C#CN(CC=C)CN=C
  C=CCN=C=CCN=C   activation energy 27 ± 1 kcal/mol; energy change -17 ± 1 kcal/mol
  C=CCN1[C]C2CN2C1   activation energy 27 ± 1 kcal/mol; energy change 1 ± 1 kcal/mol
  C=NCN1[C][C@H]2C[C@H]2C1   activation energy 29 ± 1 kcal/mol; energy change -6 ± 1 kcal/mol
  C#C/N=C\N=C.C=CC   activation energy 56 ± 1 kcal/mol; energy change 10 ± 1 kcal/mol
  C=C=C.C=C=NCN=C   activation energy 60 ± 1 kcal/mol; energy change 15 ± 1 kcal/mol
  C=[C-]/[N+](=C\C=C)CN=C   activation energy 62 ± 1 kcal/mol; energy change 17 ± 1 kcal/mol

* * *

Reactions of CBC1(C)CCOC1=O
  CBOC1=C(C)CCO1   activation energy 14 ± 1 kcal/mol; energy change -6 ± 1 kcal/mol
  CBC(C)(C=O)CC=O   activation energy 80 ± 1 kcal/mol; energy change 24 ± 1 kcal/mol
  C=CC(C)(BC)C(=O)O   activation energy 84 ± 1 kcal/mol; energy change 8 ± 1 kcal/mol

* * *

Reactions of CCO[C@H]1NO[C@H]2C=C21
  C#CC=O.CCOC=N   activation energy 24 ± 1 kcal/mol; energy change -56 ± 1 kcal/mol
  CCOC=C1C=C1.N=O   activation energy 38 ± 1 kcal/mol; energy change 32 ± 2 kcal/mol